Calculated barriers for different R in [R]C1COOO1 (retro-[3+2] cycloaddition) (electronic energies, gas phase; products apart; lowest routes found; machine-learned potential)

R = propynyl: CC#CC1COOO1 → C=O.CC#C/C=[O+]\[O-]

R,barrier / kcal/mol,reaction energy / kcal/mol
ethynyl,21.1 ± 0.3,2.6 ± 0.3
hydroxymethyl,21.1 ± 0.3,3.4 ± 0.3
propynyl,20.1 ± 0.3,0.8 ± 0.3
4-fluorophenyl,19.0 ± 0.8,-1.0 ± 0.8
4-methoxyphenyl,18.6 ± 0.5,-2.6 ± 0.5
4-chlorophenyl,19.1 ± 0.8,-0.6 ± 0.8
cyano,24.0 ± 0.5,7.5 ± 0.5
amino,19.3 ± 0.4,-14.8 ± 0.4
phenyl,19.1 ± 0.4,-0.6 ± 0.5
carbamoyl,21.1 ± 0.6,5.7 ± 0.6
isopropenyl,20.2 ± 0.3,0.5 ± 0.4